Substituent effects on [R]NC(=O)NC(F)F, calculated (gas phase, electronic energies; products apart; closed-shell steps only; lowest routes found; ±0.6 kcal/mol)

R = chloro: O=C(NCl)NC(F)F → NC(F)F.O=C=NCl

| R | barrier (kcal/mol) | reaction energy (kcal/mol) |
|---|---|---|
| H | 55.0 | 19.0 |
| trifluoromethyl | 51.9 | 20.8 |
| methoxy | 54.8 | 32.6 |
| aminomethyl | 57.3 | 21.6 |
| chloro | 49.9 | 26.1 |